Isomers by computed energy, kJ/mol (gas phase, no zero-point energy; best shapes found; ±1 kJ/mol)

C#CC(=C)C=O < C=C1C=C1C=O < C1=COC2CC=12
0, 107, 285